Calculated reactions (electronic energies, gas phase; products apart; closed-shell steps only)

reactant: C[N:2](N=[O:3])[CH2:1][OH:4]
product: C/[N:2]=N/[OH:3].[CH2:1]=[O:4]
bonds: broken C1–N2, O4–H5; formed O3–H5
barrier: 28.4 ± 0.4 kcal/mol
reaction energy: 20.8 ± 0.4 kcal/mol

reactant: C[N:2](N=[O:3])[CH2:1]O
product: C/[N:2]=N/[O:3][CH2:1]O
bonds: broken C1–N2; formed C1–O3
barrier: 51.3 ± 0.4 kcal/mol
reaction energy: 3.6 ± 0.4 kcal/mol

reactant: OC[N:1](N=[O:3])[CH3:2]
product: OC/[N:1]=N/[O:3][CH3:2]
bonds: broken N1–C2; formed C2–O3
barrier: 58.8 ± 0.5 kcal/mol
reaction energy: 9.2 ± 0.4 kcal/mol

reactant: O=[N:3][N:1](CO)[CH3:2]
product: O=[NH:3].OC[N:1]=[CH2:2]
bonds: broken N1–N3, C2–H4; formed N3–H4
barrier: 63.9 ± 0.4 kcal/mol
reaction energy: 36.0 ± 0.4 kcal/mol

reactant: CCC[C@@H:1]1N[C@H:2]1C
product: CCC/[CH:1]=[NH+]/[CH-:2]C
bonds: broken C1–C2
barrier: 48.4 ± 0.5 kcal/mol
reaction energy: 22.9 ± 0.5 kcal/mol

reactant: CCC[C@H:1]1[NH:2][C@@H:3]1C
product: CCC[C:1](=[NH:2])[CH2:3]C
bonds: broken C1–H4, N2–C3; formed C3–H4
barrier: 65.4 ± 2.1 kcal/mol
reaction energy: -17.2 ± 0.5 kcal/mol

reactant: CCC[C@@H]1[NH:1][C@H:2]1[CH3:3]
product: CCCC1[N:1]=[CH:2]1.[CH4:3]
bonds: broken N1–H4, C2–C3; formed C3–H4
barrier: 101.2 ± 2.1 kcal/mol
reaction energy: 30.0 ± 0.5 kcal/mol

reactant: N=C(Cl)[Si:1]1([CH:2](O)[Cl:3])CC[CH2:4]1
product: N=C(Cl)[Si@@:1]1([Cl:3])CC[CH2:4][C@@H:2]1O
bonds: broken Si1–C4, C2–Cl3; formed Si1–Cl3, C2–C4
barrier: 36.0 ± 0.7 kcal/mol
reaction energy: -41.4 ± 0.7 kcal/mol

reactant: N=C(Cl)[Si]1([CH:1]([OH:2])[Cl:3])CCC1
product: N=C(Cl)[Si]1([CH:1]=[O:2])CCC1.[ClH:3]
bonds: broken C1–Cl3, O2–H4; formed Cl3–H4
barrier: 42.7 ± 0.7 kcal/mol
reaction energy: 19.5 ± 0.7 kcal/mol

reactant: CC[C:2](C#[CH:1])(C=O)[CH2:3][SH:4]
product: CC[C:2](=C=[CH2:1])C=O.[CH2:3]=[S:4]
bonds: broken C2–C3, S4–H5; formed C1–H5
barrier: 40.5 ± 0.6 kcal/mol
reaction energy: 20.1 ± 0.6 kcal/mol

reactant: C#CC(CC)(C[SH:3])[CH:1]=[O:2]
product: C#C[C@]1(CC)C[S:3][C@@H:1]1[OH:2]
bonds: broken S3–H4; formed C1–S3, O2–H4
barrier: 48.2 ± 0.6 kcal/mol
reaction energy: 2.0 ± 0.6 kcal/mol

reactant: O=C[C:2](C#[CH:1])(CS)[CH2:3][CH3:4]
product: O=C[C:2](=C=[CH2:1])CS.[CH2:3]=[CH2:4]
bonds: broken C2–C3, C4–H5; formed C1–H5
barrier: 54.9 ± 0.6 kcal/mol
reaction energy: 20.0 ± 0.6 kcal/mol

reactant: CCC(C=O)(C[SH:3])[C:2]#[CH:1]
product: CCC1(C=O)C[S:3][C:2]1=[CH2:1]
bonds: broken S3–H4; formed C1–H4, C2–S3
barrier: 67.9 ± 2.1 kcal/mol
reaction energy: -20.0 ± 0.6 kcal/mol

reactant: CC[C:2](C#[CH:1])([CH:3]=[O:4])[CH2:5]S
product: CC[C:2]1=C=[CH:1][O:4][CH:3]1[CH2:5]S
bonds: broken C2–C5; formed C1–O4, C3–C5
barrier: 71.9 ± 0.6 kcal/mol
reaction energy: 31.9 ± 0.6 kcal/mol

reactant: CC[C:2](C#[CH:1])(C=O)[CH2:3][SH:4]
product: CC[C:2](=C=[CH:1][S:4][CH3:3])C=O
bonds: broken C2–C3, S4–H5; formed C1–S4, C3–H5
barrier: 82.0 ± 0.6 kcal/mol
reaction energy: -8.3 ± 0.6 kcal/mol

reactant: ClC1=N[P:1]2C=C[CH:2]1[CH2:3][CH2:4]2
product: Clc1n[p:1]cc[cH:2]1.[CH2:3]=[CH2:4]
bonds: broken P1–C4, C2–C3
barrier: 30.9 ± 0.6 kcal/mol
reaction energy: 18.6 ± 0.6 kcal/mol

reactant: Cl[C:1]1=[N:2][P:3]2C=C[CH:4]1CC2
product: C1=[P:3]CC[CH:4]=C1.Cl[C:1]#[N:2]
bonds: broken C1–C4, N2–P3
barrier: 56.6 ± 0.6 kcal/mol
reaction energy: 39.6 ± 0.7 kcal/mol

reactant: ClC1=N[P:1]2C=[CH:2]C1[CH2:3][CH2:4]2
product: ClC1=N[P:1]=C[CH2:2]C1[CH:3]=[CH2:4]
bonds: broken P1–C4, C3–H5; formed C2–H5
barrier: 72.2 ± 0.6 kcal/mol
reaction energy: 20.6 ± 0.6 kcal/mol

reactant: ClC1=NP2[CH:1]=C[CH:2]1[CH2:3][CH2:4]2
product: ClC1=NP([CH:4]=[CH2:3])[CH2:1]C=[CH:2]1
bonds: broken C2–C3, C4–H5; formed C1–H5
barrier: 74.2 ± 0.6 kcal/mol
reaction energy: 15.7 ± 0.6 kcal/mol

reactant: Cl[C:1]1=N[P:2]2C=CC1[CH2:3][CH2:4]2
product: Cl[C@@H:1]1N=[P:2]C=C[C@H]1[CH:3]=[CH2:4]
bonds: broken P2–C4, C3–H5; formed C1–H5
barrier: 76.0 ± 0.6 kcal/mol
reaction energy: 28.4 ± 0.6 kcal/mol

reactant: FCC(C(=[CH2:1])[NH2:2])C([CH3:3])=[S:4]
product: FCC(C([CH3:1])=[NH:2])C(=[CH2:3])[SH:4]
bonds: broken N2–H5, C3–H6; formed C1–H6, S4–H5
barrier: 44.3 ± 0.7 kcal/mol
reaction energy: -0.6 ± 0.6 kcal/mol

reactant: NC(C(CF)C(=S)[CH3:2])=[CH2:1]
product: [NH2+]=C(C(CF)C([S-])=[CH2:2])[CH3:1]
bonds: broken C2–H3; formed C1–H3
barrier: 53.6 ± 0.6 kcal/mol
reaction energy: 31.6 ± 0.7 kcal/mol

reactant: C=C(N)[CH:1](C(C)=S)[CH2:2][F:3]
product: C=C(N)[C:1](C(C)=S)=[CH2:2].[FH:3]
bonds: broken C1–H4, C2–F3; formed F3–H4
barrier: 60.2 ± 0.6 kcal/mol
reaction energy: 9.9 ± 0.6 kcal/mol

reactant: C=C(N)[CH:1](CF)C(C)=[S:2]
product: C=C(N)/[C:1](CF)=C(/C)[SH:2]
bonds: broken C1–H3; formed S2–H3
barrier: 63.9 ± 0.6 kcal/mol
reaction energy: 1.7 ± 0.6 kcal/mol

reactant: CC(=S)C(CF)C(=[CH2:1])[NH2:2]
product: CC(=S)C(CF)C([CH3:1])=[NH:2]
bonds: broken N2–H3; formed C1–H3
barrier: 64.6 ± 0.6 kcal/mol
reaction energy: -4.2 ± 0.6 kcal/mol

reactant: CC([CH:3](CF)[C:2](N)=[CH2:1])=[S:4]
product: C/C(=[CH:3]\CF)[SH:4].N[C:2]#[CH:1]
bonds: broken C1–H5, C2–C3; formed S4–H5
barrier: 69.0 ± 0.6 kcal/mol
reaction energy: 48.1 ± 0.6 kcal/mol

reactant: C[C:1]1=NS[CH2:2]N=C1
product: C[CH:1]1C=N[CH-:2][S+]=N1
bonds: broken C2–H3; formed C1–H3
barrier: 43.1 ± 0.5 kcal/mol
reaction energy: 17.1 ± 0.5 kcal/mol

reactant: CC1=[N:1]S[CH2:2]N=C1
product: CC1=CN=[CH:2]S[NH:1]1
bonds: broken C2–H3; formed N1–H3
barrier: 54.0 ± 0.5 kcal/mol
reaction energy: 3.1 ± 0.5 kcal/mol

reactant: CC1=[N:1][S:2][CH2:3]N=C1
product: CC(/C=N\[CH:3]=[S:2])=[NH:1]
bonds: broken N1–S2, C3–H4; formed N1–H4
barrier: 61.4 ± 2.1 kcal/mol
reaction energy: 9.0 ± 0.5 kcal/mol

reactant: C1=NCS[N:2]=C1[CH3:1]
product: C1=NCS[NH:2]C1=[CH2:1]
bonds: broken C1–H3; formed N2–H3
barrier: 66.7 ± 0.5 kcal/mol
reaction energy: 9.4 ± 0.5 kcal/mol

reactant: CC1=NSC[N:1]=[CH:2]1
product: CC1=NSC[NH:1][C:2]1
bonds: broken C2–H3; formed N1–H3
barrier: 80.3 ± 0.5 kcal/mol
reaction energy: 32.9 ± 0.5 kcal/mol

reactant: C=C1[O:1][C:2](=O)[CH2:3]C[N:4]1C
product: C=C([O-:1])[NH+:4](C)C[CH:3]=[C:2]=O
bonds: broken O1–C2, C3–H5; formed N4–H5
barrier: 60.2 ± 0.6 kcal/mol
reaction energy: 42.5 ± 0.6 kcal/mol

reactant: CN1C[CH2:4][C:3](=O)[O:2]C1=[CH2:1]
product: CN(C[CH:4]=[C:3]=O)C([CH3:1])=[O:2]
bonds: broken O2–C3, C4–H5; formed C1–H5
barrier: 66.4 ± 0.7 kcal/mol
reaction energy: 3.4 ± 0.6 kcal/mol

reactant: C=C1OC(=[O:1])[CH2:2]CN1C
product: C=C1OC([OH:1])=[CH:2]CN1C
bonds: broken C2–H3; formed O1–H3
barrier: 72.0 ± 0.6 kcal/mol
reaction energy: 20.9 ± 0.6 kcal/mol

reactant: C[N:4]1C(=[CH2:1])OC(=O)[CH2:2][CH2:3]1
product: C/[N:4]=C(/OC(=O)[CH:2]=[CH2:3])[CH3:1]
bonds: broken C2–H5, C3–N4; formed C1–H5
barrier: 72.6 ± 0.7 kcal/mol
reaction energy: 6.3 ± 0.6 kcal/mol

reactant: C=C1N(C)C[CH2:3][C:2](=O)[O:1]1
product: C=C(N(C)C[CH:3]=[C:2]=O)[OH:1]
bonds: broken O1–C2, C3–H4; formed O1–H4
barrier: 72.7 ± 0.6 kcal/mol
reaction energy: 28.1 ± 0.6 kcal/mol

reactant: C[N:4]1[C:2](=[CH2:1])OC(=O)C[CH2:3]1
product: C[N:4]1[CH2:1][C:2]12OC(=O)C[CH2:3]2
bonds: broken C3–N4; formed C1–N4, C2–C3
barrier: 80.7 ± 2.1 kcal/mol
reaction energy: 8.1 ± 0.6 kcal/mol